Lowest calculated barriers found (electronic energies, gas phase; relative to separate molecules; products apart, ions in contact; closed-shell steps only; machine-learned potential)

Reactant: C#CC(C)N(C)C(=S)C#N
Product: CC=C=CS/C(C#N)=N/C
Barrier: 141 ± 3 kJ/mol
Reaction energy: 19 ± 3 kJ/mol

Reactant: C#CC(C)N(C)C(=S)C#N
Product: C#CC=C.C/N=C(/S)C#N
Barrier: 227 ± 3 kJ/mol
Reaction energy: 126 ± 3 kJ/mol

Reactant: C#CC(C)N(C)C(=S)C#N
Product: C=C=CC.C=NC(=S)C#N
Barrier: 261 ± 3 kJ/mol
Reaction energy: 120 ± 3 kJ/mol

Reactant: C#CC(C)N(C)C(=S)C#N
Product: CC1=C=CC(=N)C(=S)N1C
Barrier: 440 ± 3 kJ/mol
Reaction energy: 68 ± 3 kJ/mol

---

Reactant: C=C(CC)C(/C=C/C)=N/C
Product: C=N/C(=C\CC)C(=C)CC
Barrier: 157 ± 3 kJ/mol
Reaction energy: 10 ± 3 kJ/mol

---

Reactant: Cc1csc(S)c1.S=CN1CSS1
Product: CC1=CSC(=S)[C@H]1[C@@H](S)N1CSS1
Barrier: 99 ± 4 kJ/mol
Reaction energy: 5 ± 4 kJ/mol

Reactant: Cc1csc(S)c1.S=CN1CSS1
Product: CC1=CSC(=S)[C@H]1[C@H](S)N1CSS1
Barrier: 107 ± 4 kJ/mol
Reaction energy: 11 ± 4 kJ/mol

Reactant: Cc1csc(S)c1.S=CN1CSS1
Product: Cc1csc(SC(S)N2CSS2)c1
Barrier: 118 ± 4 kJ/mol
Reaction energy: -25 ± 4 kJ/mol

Reactant: Cc1csc(S)c1.S=CN1CSS1
Product: CC1=CSC(=S)C1SCN1CSS1
Barrier: 121 ± 4 kJ/mol
Reaction energy: 6 ± 4 kJ/mol

Reactant: Cc1csc(S)c1.S=CN1CSS1
Product: CC1=C[C@]2(S)S[C@H]1S[C@H]2N1CSS1
Barrier: 144 ± 4 kJ/mol
Reaction energy: 24 ± 4 kJ/mol

Reactant: Cc1csc(S)c1.S=CN1CSS1
Product: C=C1C=C(S)S[C@H]1[C@@H](S)N1CSS1
Barrier: 145 ± 4 kJ/mol
Reaction energy: 44 ± 4 kJ/mol

Reactant: Cc1csc(S)c1.S=CN1CSS1
Product: CC1=C[C@H](S)S[C@H]1C(=S)N1CSS1
Barrier: 193 ± 4 kJ/mol
Reaction energy: -38 ± 4 kJ/mol

---

Reactant: CC1COC(F)=CN1
Product: C=CC.N=CC(=O)F
Barrier: 196 ± 9 kJ/mol
Reaction energy: 29 ± 2 kJ/mol

Reactant: CC1COC(F)=CN1
Product: C[C@H]1CO[C@@]1(F)C=N
Barrier: 281 ± 9 kJ/mol
Reaction energy: 28 ± 2 kJ/mol

Reactant: CC1COC(F)=CN1
Product: C=CCO/C(F)=C\N
Barrier: 300 ± 3 kJ/mol
Reaction energy: 76 ± 2 kJ/mol

Reactant: CC1COC(F)=CN1
Product: C.FC1=CN=CCO1
Barrier: 361 ± 9 kJ/mol
Reaction energy: 67 ± 2 kJ/mol

Reactant: CC1COC(F)=CN1
Product: C/C=N\C=C(\F)OC
Barrier: 452 ± 2 kJ/mol
Reaction energy: 63 ± 2 kJ/mol

---

Reactant: C=NOSCO.CC(=N)C(P)S
Product: CC(=N)C(P)SCNOSCO
Barrier: 157 ± 4 kJ/mol
Reaction energy: -69 ± 4 kJ/mol

Reactant: C=NOSCO.CC(=N)C(P)S
Product: C/C(NCNOSCO)=C(\P)S
Barrier: 159 ± 4 kJ/mol
Reaction energy: -47 ± 4 kJ/mol

Reactant: C=NOSCO.CC(=N)C(P)S
Product: C=[NH+]SC(P)C(C)=N.[O-]SCO
Barrier: 225 ± 9 kJ/mol
Reaction energy: 17 ± 9 kJ/mol

Reactant: C=NOSCO.CC(=N)C(P)S
Product: CC(=N)C(P)SN(C)OSCO
Barrier: 332 ± 4 kJ/mol
Reaction energy: -38 ± 4 kJ/mol

---

Reactant: C=C(Cl)/C(CF)=N\CN
Product: C/C(Cl)=C(CF)\N=C\N
Barrier: 129 ± 3 kJ/mol
Reaction energy: -72 ± 3 kJ/mol

---

Reactant: C1=CC12CC2.CN(O)C(O)Cl
Product: CN(O)[C@H](Cl)O[C@H]1CC12CC2
Barrier: 193 ± 3 kJ/mol
Reaction energy: -161 ± 3 kJ/mol

Reactant: C1=CC12CC2.CN(O)C(O)Cl
Product: CN(O)[C@H](Cl)O[C@@H]1CC12CC2
Barrier: 196 ± 3 kJ/mol
Reaction energy: -175 ± 3 kJ/mol

Reactant: C1=CC12CC2.CN(O)C(O)Cl
Product: CCC1=CC1Cl.CN(O)[C]O
Barrier: 216 ± 3 kJ/mol
Reaction energy: -37 ± 3 kJ/mol

---

Reactant: CC#CSC=O.COC(F)=C=S
Product: C=C=C=[S+]C=O.CO/C(F)=C\[S-]
Barrier: 148 ± 9 kJ/mol
Reaction energy: 45 ± 9 kJ/mol

---

Reactant: O=C1OCC(=S)C(=O)O1
Product: O=C1OCC1=S.O=C=O
Barrier: 180 ± 3 kJ/mol
Reaction energy: -14 ± 3 kJ/mol

Reactant: O=C1OCC(=S)C(=O)O1
Product: O=C1OC12CS2.O=C=O
Barrier: 208 ± 3 kJ/mol
Reaction energy: 72 ± 3 kJ/mol

Reactant: O=C1OCC(=S)C(=O)O1
Product: O=C=C1COC(=O)OS1
Barrier: 217 ± 3 kJ/mol
Reaction energy: 99 ± 3 kJ/mol

Reactant: O=C1OCC(=S)C(=O)O1
Product: C=C1SOC(=O)OC1=O
Barrier: 236 ± 3 kJ/mol
Reaction energy: 37 ± 3 kJ/mol

Reactant: O=C1OCC(=S)C(=O)O1
Product: O=c1occ(S)c(=O)o1
Barrier: 239 ± 3 kJ/mol
Reaction energy: -44 ± 3 kJ/mol

---

Reactant: C[C@H]1[C@H](S)CN(C)[C@@H]1C=O
Product: CC1C(S)C[NH+](C)C1[C-]=O
Barrier: 230 ± 3 kJ/mol
Reaction energy: 226 ± 3 kJ/mol

Reactant: C[C@H]1[C@H](S)CN(C)[C@@H]1C=O
Product: C=CC(S)CN(C)/C=C/O
Barrier: 259 ± 3 kJ/mol
Reaction energy: 118 ± 3 kJ/mol

Reactant: C[C@H]1[C@H](S)CN(C)[C@@H]1C=O
Product: C[C@H]1C=CN(C)[C@@H]1C=O.S
Barrier: 310 ± 9 kJ/mol
Reaction energy: 69 ± 3 kJ/mol

Reactant: C[C@H]1[C@H](S)CN(C)[C@@H]1C=O
Product: CCC(C=O)N(C)CC=S
Barrier: 321 ± 3 kJ/mol
Reaction energy: 86 ± 3 kJ/mol

Reactant: C[C@H]1[C@H](S)CN(C)[C@@H]1C=O
Product: C[C@@H](C=S)[C@@H](C=O)N(C)C
Barrier: 321 ± 3 kJ/mol
Reaction energy: 86 ± 3 kJ/mol

---

Reactant: C=C(C(=O)O)C1(C)CCO1
Product: C/C(CC=O)=C(/C)C(=O)O
Barrier: 233 ± 2 kJ/mol
Reaction energy: -61 ± 2 kJ/mol

Reactant: C=C(C(=O)O)C1(C)CCO1
Product: C=C(C)C(=C)C(=O)O.C=O
Barrier: 252 ± 9 kJ/mol
Reaction energy: 59 ± 2 kJ/mol

Reactant: C=C(C(=O)O)C1(C)CCO1
Product: C=C.C=C(C(C)=O)C(=O)O
Barrier: 276 ± 2 kJ/mol
Reaction energy: 29 ± 2 kJ/mol

Reactant: C=C(C(=O)O)C1(C)CCO1
Product: C=CC1(C)CCO1.O=C=O
Barrier: 305 ± 2 kJ/mol
Reaction energy: -8 ± 2 kJ/mol

Reactant: C=C(C(=O)O)C1(C)CCO1
Product: C=C=C(O)O.CC1=CCO1
Barrier: 357 ± 2 kJ/mol
Reaction energy: 313 ± 2 kJ/mol

---

Reactant: C/C=C\N.C=C=CC1SS1
Product: CC(C=N)C/C=C\C1SS1
Barrier: 148 ± 3 kJ/mol
Reaction energy: -152 ± 3 kJ/mol

Reactant: C/C=C\N.C=C=CC1SS1
Product: C#C[C@H](C1SS1)[C@@H](C)CN
Barrier: 164 ± 3 kJ/mol
Reaction energy: -71 ± 3 kJ/mol